Computed reactions, easiest found (gas phase, electronic energies; products apart; closed-shell steps only; ±0.8 kcal/mol)

reactant: C=C=C[C@H](C)[C@](O)(CC)[SiH2]C
product: C=C1C[C@H](C)[C@](CC)([SiH2]C)O1
barrier: 62 kcal/mol
reaction energy: -29 kcal/mol

reactant: C=C=C[C@H](C)[C@](O)(CC)[SiH2]C
product: C=C=CC(C)/C(=C\C)[SiH2]C.O
barrier: 63 kcal/mol
reaction energy: 8 kcal/mol

reactant: C=C=C[C@H](C)[C@](O)(CC)[SiH2]C
product: C=C=CC(C)/C(=C/C)[SiH2]C.O
barrier: 67 kcal/mol
reaction energy: 8 kcal/mol

reactant: C=C=C[C@H](C)[C@](O)(CC)[SiH2]C
product: C=C[C@H]1O[C@@](CC)([SiH2]C)[C@H]1C
barrier: 69 kcal/mol
reaction energy: -6 kcal/mol

reactant: C=C=C[C@H](C)[C@](O)(CC)[SiH2]C
product: C=C=CCC.CCC(=O)[SiH2]C
barrier: 87 kcal/mol
reaction energy: 12 kcal/mol

reactant: C=C=C[C@H](C)[C@](O)(CC)[SiH2]C
product: C=C=CC(C)C(=O)[SiH2]C.CC
barrier: 90 kcal/mol
reaction energy: 11 kcal/mol